Computed reactions, easiest found (gas phase, no zero-point energy; reactants and products apart; closed-shell steps only; machine-learned potential)

reaction, reaction energy, barrier (kcal/mol)
CCC[C@]1(C)C[C@@]1(C)O>>C=C(C)C(C)(O)CCC  -8 ± 1  71 ± 2
CCC[C@]1(C)C[C@@]1(C)O>>CC/C=C(\C)C(C)(C)O  -9 ± 1  74 ± 2
CCC[C@]1(C)C[C@@]1(C)O>>C=C1CC1(C)CCC.O  23 ± 1  76 ± 1
CCC[C@]1(C)C[C@@]1(C)O>>C.CCCC1(C)CC1=O  22 ± 1  99 ± 1
C/C=C(/C)C1(Cl)CC1>>C=CC(C)=C1CC1.Cl  24 ± 1  51 ± 1
C/C=C(/C)C1(Cl)CC1>>C=C(CCl)/C(C)=C\C  -8 ± 1  57 ± 1
CC[C@H](/C(O)=C/S)[C@@H](C)Br>>CC[C@H](C(=O)CS)[C@@H](C)Br  -4 ± 1  39 ± 1
CC[C@H](/C(O)=C/S)[C@@H](C)Br>>Br.C/C=C(CC)\C(O)=C\S  22 ± 1  54 ± 1
CC[C@H](/C(O)=C/S)[C@@H](C)Br>>Br.C=CC(CC)/C(O)=C/S  25 ± 1  54 ± 1
CC[C@H](/C(O)=C/S)[C@@H](C)Br>>C=C.CC(Br)/C=C(\O)CS  30 ± 1  63 ± 1
C=C(O)/C=C/C.CC(=S)C1CN1>>C/C=C/[C@](C)(O)N1C[C@H]1C(C)=S  -16 ± 1  54 ± 1
C=C(O)/C=C/C.CC(=S)C1CN1>>CC/C=C(\O)C[C@]1([C@@H]2CN2)CS1  -18 ± 1  60 ± 1